Computed reactant, transition state and product (electronic energies, gas phase; ±4 kJ/mol)

FC(F)(F)c1ccc([C@@H]2O[C@H]2C(F)(F)F)cc1 → O=C(/C=C1/C=CC(C(F)(F)F)=CC1)C(F)(F)F

Reactant (Å):
C 1.472 -0.756 2.133
O 2.427 -0.099 1.328
C 1.105 0.449 1.386
C 1.719 -0.693 3.615
F 0.620 -1.082 4.271
F 2.031 0.534 4.024
F 2.713 -1.507 3.971
C 0.284 0.367 0.153
C -0.804 1.223 0.001
C -1.603 1.148 -1.132
C -1.304 0.217 -2.120
C -2.143 0.180 -3.363
F -3.440 0.355 -3.090
F -2.025 -0.980 -4.016
F -1.794 1.149 -4.220
C -0.213 -0.634 -1.982
C 0.580 -0.558 -0.846
H 1.137 -1.727 1.788
H 1.043 1.378 1.940
H -1.028 1.950 0.771
H -2.449 1.809 -1.248
H 0.013 -1.350 -2.758
H 1.442 -1.201 -0.738

Transition state (Å), 288 kJ/mol above it:
C 2.051 -0.184 1.649
O 3.314 -0.182 1.774
C 1.398 1.088 1.214
C 1.254 -0.908 2.763
F -0.030 -1.095 2.431
F 1.276 -0.193 3.890
F 1.788 -2.094 3.016
C 0.635 0.949 0.084
C -0.480 1.782 -0.254
C -1.471 1.274 -1.035
C -1.367 -0.050 -1.567
C -2.498 -0.533 -2.429
F -3.667 -0.438 -1.785
F -2.346 -1.800 -2.807
F -2.604 0.209 -3.539
C -0.247 -0.813 -1.398
C 0.837 -0.287 -0.643
H 1.624 -0.867 0.669
H 1.572 2.009 1.752
H -0.578 2.752 0.212
H -2.362 1.850 -1.238
H -0.150 -1.763 -1.904
H 1.837 -0.532 -0.986

Product (Å), at 23 kJ/mol:
C 1.779 -0.507 2.101
O 2.272 -1.425 1.478
C 0.702 0.360 1.659
C 2.314 -0.190 3.515
F 1.330 -0.312 4.415
F 2.754 1.073 3.574
F 3.301 -0.991 3.864
C 0.075 0.237 0.459
C -0.989 1.163 0.134
C -1.654 1.102 -1.036
C -1.327 0.091 -2.030
C -2.117 0.100 -3.299
F -3.428 -0.042 -3.053
F -1.760 -0.872 -4.136
F -1.975 1.264 -3.950
C -0.357 -0.804 -1.811
C 0.434 -0.824 -0.547
H 0.348 -1.810 -0.081
H 0.384 1.140 2.337
H -1.237 1.922 0.864
H -2.443 1.807 -1.253
H -0.125 -1.550 -2.556
H 1.500 -0.759 -0.783

Bond lengths, start to saddle to product (Å; atoms in order): C1–H18 1.08, 1.27, 2.92; O2–C3 1.43, 2.37, 2.38; C17–H18 2.94, 1.64, 1.09


COC(F)(/C=C/N)C[SiH3] → C=O.NC/C=C(\F)C[SiH3] (loss of formaldehyde)

Reactant (Å):
C 1.566 1.096 -1.471
O 1.508 0.128 -0.432
C 0.460 0.288 0.470
F 0.625 1.522 1.110
C -0.884 0.290 -0.193
C -1.796 1.247 -0.008
N -3.092 1.233 -0.504
C 0.635 -0.798 1.512
Si 0.838 -2.524 0.802
H 0.671 1.063 -2.092
H 1.685 2.097 -1.060
H 2.436 0.840 -2.068
H -1.097 -0.570 -0.818
H -1.567 2.093 0.625
H -3.260 0.591 -1.261
H -3.495 2.137 -0.674
H -0.212 -0.768 2.197
H 1.536 -0.563 2.082
H -0.148 -2.780 -0.268
H 2.193 -2.731 0.265
H 0.606 -3.503 1.883

Transition state (Å), 227 kJ/mol above it:
C 1.179 1.049 -1.278
O 1.401 0.099 -0.440
C -0.010 0.217 1.099
F 0.430 1.420 1.519
C -1.099 0.226 0.279
C -1.345 1.379 -0.507
N -2.376 1.355 -1.453
C 0.515 -0.929 1.880
Si 0.966 -2.438 0.838
H -0.082 1.400 -1.133
H 1.657 2.021 -1.096
H 1.102 0.779 -2.340
H -1.492 -0.729 -0.040
H -1.214 2.345 -0.033
H -2.438 0.493 -1.972
H -2.390 2.150 -2.070
H -0.207 -1.218 2.645
H 1.417 -0.597 2.394
H -0.021 -2.644 -0.239
H 2.329 -2.378 0.298
H 0.885 -3.606 1.746

Product (Å), at 91 kJ/mol:
C 2.546 0.746 -0.463
O 3.080 -0.174 0.104
C -0.224 0.322 0.911
F -0.100 1.515 1.552
C -0.758 0.310 -0.306
C -1.265 1.514 -1.037
N -2.631 1.272 -1.506
C 0.307 -0.800 1.723
Si 0.235 -2.499 0.932
H -0.571 1.756 -1.853
H 2.258 1.665 0.067
H 2.324 0.708 -1.540
H -0.844 -0.648 -0.803
H -1.282 2.366 -0.363
H -2.640 0.529 -2.194
H -2.990 2.097 -1.968
H -0.235 -0.831 2.672
H 1.351 -0.589 1.971
H -1.168 -2.897 0.700
H 0.948 -2.509 -0.359
H 0.866 -3.461 1.853

Changing bonds at start, saddle and product (Å; atoms numbered as listed): C1–H10 1.09, 1.32, 3.56; O2–C3 1.39, 2.09, 3.44; C6–H10 3.23, 1.41, 1.10


COC(O)=C=C=C=O → COC(=O)C1=CC1=O

Reactant (Å):
C -1.062 1.916 -0.726
O -1.281 0.558 -0.325
C -0.339 0.078 0.506
O -0.249 0.765 1.683
C 0.360 -1.002 0.211
C 1.094 -2.014 -0.068
C 1.478 -3.243 -0.188
O 1.980 -4.285 -0.363
H -1.867 2.154 -1.411
H -0.102 2.004 -1.234
H -1.093 2.582 0.134
H 0.515 0.448 2.173

Transition state (Å), 110 kJ/mol above it:
C -1.205 2.115 -0.408
O -1.203 0.709 -0.734
C -0.353 -0.031 -0.105
O 0.411 0.467 0.776
C -0.292 -1.506 -0.411
C 0.864 -1.841 0.254
C 1.546 -2.963 0.438
O 2.279 -3.817 0.693
H -1.946 2.555 -1.062
H -0.221 2.535 -0.592
H -1.476 2.246 0.635
H 1.028 -0.507 0.909

Product (Å), at -119 kJ/mol:
C -1.572 1.661 -0.698
O -0.853 0.420 -0.626
C 0.020 0.353 0.374
O 0.230 1.216 1.184
C 0.725 -0.951 0.381
C 1.856 -1.522 0.825
C 0.920 -2.348 0.119
O 0.570 -3.399 -0.331
H -2.196 1.581 -1.579
H -0.878 2.492 -0.786
H -2.177 1.789 0.195
H 2.788 -1.330 1.335

Bond lengths, start to saddle to product (Å; atoms in order): O4–H12 0.96, 1.16, 3.61; C5–C7 2.54, 2.50, 1.43; C6–H12 3.38, 1.50, 1.08